Calculated reactions (gas phase, electronic energies; products apart; closed-shell steps only)

reactant: Cc1c[cH:2]c(CO[SiH2:1]C)c[cH:3]1
product: CC1=C[C@@H:2]2C(=C[CH2:3]1)CO[Si@@H:1]2C
bonds: broken Si1–H4; formed Si1–C2, C3–H4
barrier: 62.5 ± 0.8 kcal/mol
reaction energy: 9.2 ± 0.8 kcal/mol

reactant: Cc1c[cH:2]c(CO[SiH2:1]C)c[cH:3]1
product: CC1=C[C@@H:2]2C(=C[CH2:3]1)CO[Si@H:1]2C
bonds: broken Si1–H4; formed Si1–C2, C3–H4
barrier: 62.8 ± 0.8 kcal/mol
reaction energy: 9.6 ± 0.8 kcal/mol

reactant: Cc1c[cH:3]c(CO[SiH2:1]C)c[cH:2]1
product: CC1=C[CH2:3]C2=C[C@H:2]1[Si@H:1](C)OC2
bonds: broken Si1–H4; formed Si1–C2, C3–H4
barrier: 70.9 ± 0.8 kcal/mol
reaction energy: 44.2 ± 0.8 kcal/mol

reactant: Cc1ccc([CH2:1][O:2][SiH2:3]C)cc1
product: C[SiH3:3].Cc1ccc([CH:1]=[O:2])cc1
bonds: broken C1–H4, O2–Si3; formed Si3–H4
barrier: 74.1 ± 0.8 kcal/mol
reaction energy: 39.1 ± 0.8 kcal/mol

reactant: Cc1cc[c:2](CO[SiH2:1]C)[cH:3]c1
product: CC1=C[C@@H:3]2[Si@@H:1](C)OC[C@H:2]2C=C1
bonds: broken Si1–H4; formed Si1–C3, C2–H4
barrier: 114.2 ± 0.8 kcal/mol
reaction energy: 13.3 ± 0.8 kcal/mol

reactant: C[O:1][SiH3:2]
product: C[OH+:1][SiH2-:2]
bonds: broken Si2–H3; formed O1–H3
barrier: 79.2 ± 0.2 kcal/mol
reaction energy: 56.2 ± 0.2 kcal/mol

reactant: [CH3:1][O:2][SiH3:3]
product: [CH2:1]=[O:2].[SiH4:3]
bonds: broken C1–H4, O2–Si3; formed Si3–H4
barrier: 79.9 ± 0.2 kcal/mol
reaction energy: 45.9 ± 0.2 kcal/mol

reactant: O([CH3:1])[SiH3:2]
product: O1[CH2:1][SiH2:2]1.[H:3][H:4]
bonds: broken C1–H3, Si2–H4; formed C1–Si2, H3–H4
barrier: 87.8 ± 0.3 kcal/mol
reaction energy: 47.5 ± 0.2 kcal/mol

reactant: [CH3:1][O:2][SiH3:3]
product: [CH4:1].[O:2]=[SiH2:3]
bonds: broken C1–O2, Si3–H4; formed C1–H4
barrier: 90.6 ± 0.2 kcal/mol
reaction energy: 19.1 ± 0.2 kcal/mol

reactant: [CH3:1][O:2][SiH3:3]
product: [CH3:1][SiH2:3][OH:2]
bonds: broken C1–O2, Si3–H4; formed C1–Si3, O2–H4
barrier: 113.6 ± 2.1 kcal/mol
reaction energy: -25.2 ± 0.2 kcal/mol